Calculated reactions (gas phase, electronic energies; ±0.5 kcal/mol)

C1=C[O:2][NH:3]/C1=C\[OH:1]>>C(/C(=C/C=[O:2])[NH2:3])=[O:1]
broken O1–H4, O2–N3; formed N3–H4
activation energy 17 kcal/mol

C1=C/C(=C/[OH:1])[NH:2]O1>>C1=C/C(=C/[OH2+:1])[N-:2]O1
broken N2–H3; formed O1–H3
activation energy 43 kcal/mol